Ring opening, calculated (gas phase, electronic energies; closed-shell steps only; from a machine-learned potential)

reaction energy in kJ/mol
FC1=C2NC2NC1>>[NH-]C1=C(F)C[NH+]=C1  -130 ± 9
CC1=CN(S)C1>>C=C(C)/C=N/S  -99 ± 2
CCC1=CCC1CCF>>C=C/C(=C\CCF)CC  -32 ± 3
Clc1ccc(COCC2CO2)cc1>>[CH2-]/[O+]=C\COCc1ccc(Cl)cc1  +184 ± 4
O=C1CN2ON=C12>>O=NC1=NCC1=O  -177 ± 9
S=C1SCOC12CN2>>C=[NH+]C1=C([S-])SCO1  +19 ± 2
BrC1=CC1C1CC1>>Br[C]/C=C\C1CC1  +71 ± 9
CCC1(Cl)NC=C1F>>CC/C(Cl)=C(/F)C=N  -80 ± 2
FC(F)(F)c1ccc(COCC2CO2)cc1>>[CH2-]/[O+]=C\COCc1ccc(C(F)(F)F)cc1  +190 ± 5
N/N=C1/OCCCOO1>>[NH2+]=NC(=O)OCCC[O-]  -55 ± 9